Calculated start, saddle point and product (gas phase, electronic energies; ±0.02 eV)

[BH3-]/[O+]=C(/C)C1=CC1 → BOC(C)=C1CC1 ([1,5] hydrogen shift)

Start (Å)
C 1.56 -0.94 0.11
C 0.31 -0.62 0.27
C 0.74 -1.92 0.90
C -0.76 0.30 0.02
C -2.11 0.01 0.58
O -0.59 1.33 -0.65
H 2.52 -0.68 -0.31
H 0.45 -2.86 0.43
H 0.88 -1.98 1.97
H -2.43 -0.98 0.26
H -2.05 -0.01 1.66
H -2.82 0.76 0.25
B 0.81 1.76 -1.32
H 1.09 0.84 -2.06
H 0.56 2.79 -1.87
H 1.58 1.86 -0.39

Saddle point (Å), 0.53 eV above the start
C 1.49 -0.69 0.04
C 0.32 -0.46 0.64
C 0.72 -1.91 0.45
C -0.73 0.40 0.32
C -2.11 0.27 0.86
O -0.53 1.26 -0.61
H 2.50 -0.34 -0.03
H 0.24 -2.48 -0.33
H 1.05 -2.50 1.31
H -2.45 -0.76 0.74
H -2.11 0.49 1.93
H -2.78 0.95 0.35
B 0.78 1.42 -1.33
H 1.18 0.19 -1.49
H 0.56 1.96 -2.38
H 1.62 1.90 -0.62

Product (Å), -2.20 eV from the start
C 1.50 -1.10 -0.58
C 0.21 -0.62 -0.08
C 0.64 -1.95 0.36
C -0.71 0.32 -0.04
C -2.00 0.26 0.70
O -0.56 1.50 -0.76
H 2.40 -0.67 -0.17
H 0.14 -2.81 -0.07
H 0.98 -2.08 1.37
H -2.10 -0.69 1.20
H -2.05 1.06 1.44
H -2.83 0.41 0.01
B 0.55 2.26 -0.66
H 1.56 -1.41 -1.62
H 0.60 3.21 -1.37
H 1.40 1.98 0.12

Changing bonds at start, saddle and product (Å; atoms numbered as listed): B13–H14 1.21, 1.31, 3.92; C1–H14 2.85, 1.79, 1.08